Computed reactions, easiest found (gas phase, no zero-point energy; reactants and products apart; closed-shell steps only)

reaction, reaction energy, barrier (kJ/mol)
C=CC(N)(Br)Br.OC1C=NSS1>>NC(Br)(Br)CCN1C=C(O)SS1,-38 ± 4,186 ± 4
C=CC(N)(Br)Br.OC1C=NSS1>>NC(Br)(Br)CCOC1C=NSS1,-71 ± 4,206 ± 4
BC1=C(C)SC(CC)=C=C1>>B/C(=C/C#CCC)C(C)=S,6 ± 3,85 ± 3
O=NC1=COCC1=O>>O=C1COC2ON=C12,108 ± 2,147 ± 2
O=NC1=COCC1=O>>O=C/C(N=O)=C1\CO1,148 ± 2,200 ± 3
O=NC1=COCC1=O>>C=C([O-])C(C=O)=[N+]=O,138 ± 9,211 ± 9
O=NC1=COCC1=O>>O=NC1OC=CC1=O,-1 ± 2,299 ± 2
O=NC1=COCC1=O>>O=Nc1cocc1O,-9 ± 2,306 ± 2
CNOC(O)(O)C#N>>CNO.N#CC(=O)O,21 ± 2,177 ± 2
CNOC(O)(O)C#N>>CNOC(=O)C#N.O,11 ± 2,179 ± 2
CNOC(O)(O)C#N>>C=N.N#CC(O)(O)O,-69 ± 2,249 ± 2
CNOC(O)(O)C#N>>CN=O.N#C[C]O.O,379 ± 2,414 ± 2
CCBC1=C(C)OO1.COC1CO1>>COC(O)CCCBC1=C(C)OO1,-166 ± 4,300 ± 4
NC=C=C/N=N/CBr>>C=N/N=C/C(Br)=C/N,-123 ± 2,199 ± 2
NC=C=C/N=N/CBr>>NC=C=CN/N=C/Br,-1 ± 2,263 ± 2
NC=C=C/N=N/CBr>>NC=C=C=NNCBr,-3 ± 2,271 ± 2
C=CC(=C)OCC(C)C>>C=C=CC.CC(C)C=O,98 ± 2,284 ± 2
C=CC(=C)OCC(C)C>>CC(C)CCC1CC1=O,35 ± 2,310 ± 9
C=CC(=C)OCC(C)C>>C=C1CCC(C(C)C)O1,-75 ± 2,450 ± 2
CNN[C@H]1C=C[C@@H]1C>>C/C=C/C=C/NNC,-65 ± 2,125 ± 2
CNN[C@H]1C=C[C@@H]1C>>C/C=C\C=C/NNC,-55 ± 2,183 ± 3
CNN[C@H]1C=C[C@@H]1C>>CNN1[C@@H]2[C@@H](C)C[C@@H]21,31 ± 3,280 ± 2
CNN[C@H]1C=C[C@@H]1C>>CC1C=CC1=N.CN,-48 ± 2,280 ± 9
CNN[C@H]1C=C[C@@H]1C>>C=N.C[C@H]1C=C[C@@H]1N,-18 ± 2,294 ± 2
CC1CC(C(=O)O)=C1O>>CC1CC(=C(O)O)C1=O,32 ± 2,47 ± 2
CC1CC(C(=O)O)=C1O>>CC1CC(=C=O)C1=O.O,114 ± 2,112 ± 2
CC1CC(C(=O)O)=C1O>>C=C(C(=O)O)/C(O)=C/C,12 ± 2,154 ± 2
CC1CC(C(=O)O)=C1O>>C=C(C(=O)O)/C(O)=C\C,22 ± 2,194 ± 2
CC1CC(C(=O)O)=C1O>>CCCC(=C=O)C(=O)O,-30 ± 2,330 ± 2
CC1CC(C(=O)O)=C1O>>CC1=C(O)C(=C(O)O)C1,139 ± 2,361 ± 2
CC(O)(CN)SCCl>>CC(=O)CN.SCCl,64 ± 2,213 ± 2
CC(O)(CN)SCCl>>C=C(O)CN.SCCl,105 ± 2,257 ± 2
CC(O)(CN)SCCl>>C/C(O)=C\N.SCCl,112 ± 2,257 ± 2
CC(O)(CN)SCCl>>CC(=O)SCCl.CN,46 ± 2,362 ± 2
CNN1SC=NP1C>>CN/N=P(/C)=N\C=S,44 ± 3,96 ± 2
CNN1SC=NP1C>>C/N=N/P(C)/N=C\S,39 ± 2,146 ± 2
CNN1SC=NP1C>>C[NH+]1C=NP(C)N1[S-],145 ± 2,219 ± 3
CNN1SC=NP1C>>C=NP(C)/[N+]([S-])=N\C,125 ± 2,242 ± 2
C=C=C(C)[SiH](C)CF>>C=C=C(C)C[SiH](C)F,-214 ± 2,210 ± 2
C=C=C(C)[SiH](C)CF>>C=C=C(C)[Si](C)(C)F,-271 ± 2,223 ± 2
C=C=C(C)[SiH](C)CF>>CC1=C(C)[Si]1(C)CF,-1 ± 2,236 ± 2
C=C=C(C)[SiH](C)CF>>C=[SiH]CF.CC#CC,228 ± 2,240 ± 2
C=C=C(C)[SiH](C)CF>>C=C=C(C)[SiH](F)CC,-207 ± 2,240 ± 2
C=C=C(C)[SiH](C)CF>>C=C=C(C)[Si](=C)C.F,95 ± 2,322 ± 2